Calculated reactions, lowest barriers found (gas phase, electronic energies; relative to separate molecules)

reaction, barrier, reaction energy (kcal/mol)
BrCC1C=NO1.COC1C2=CNN21>>CO[C@@H]1N2N=C[C@]12N1C[C@@H](CBr)O1,36 ± 1,-53 ± 1
CNN1SC(C)=C1C>>CN/N=C(\C)C(C)=S,8 ± 1,-23 ± 1
NC=C=C=C=S.O=CCOCl>>N=CC(=C=C=S)C(O)COCl,11 ± 2,-30 ± 1
NC=C=C=C=S.O=CCOCl>>N[C@@H]1C#CC(=S)[C@H](COCl)O1,18 ± 1,0 ± 1